Computed barriers for different R in [R]C=O with hydrogen bromide (addition) (gas phase, electronic energies; relative to separate molecules; lowest routes found; from a machine-learned potential, ±0.4 kcal/mol)

R = methoxy: Br.COC=O → COC(O)Br

| R | barrier relative to R = H (kcal/mol) | reaction energy (kcal/mol) |
|---|---|---|
| dimethylamino | -18.1 | -0.4 |
| amino | -12.3 | +1.0 |
| 4-methoxyphenyl | -9.8 | -7.6 |
| silyl | -7.2 | -17.8 |
| cyclobutyl | -6.7 | -14.0 |
| tert-butyl | -5.9 | -12.6 |
| 4-cyanophenyl | -4.5 | -9.6 |
| ethyl | -4.5 | -12.7 |
| methyl | -4.4 | -12.8 |
| methoxy | -3.4 | +2.3 |
| ethynyl | -1.7 | -11.3 |
| H | 0.0 | -16.3 |
| acetoxy | +0.5 | -8.8 |
| acetyl | +2.5 | -17.5 |
| methylsulfinyl | +3.0 | -17.1 |
| carbamoyl | +3.9 | -15.1 |
| cyano | +5.2 | -13.2 |
| carboxy | +5.7 | -16.4 |
| fluoro | +9.1 | -2.1 |
(R = H: 21.1 kcal/mol)